Computed reactions, easiest found (electronic energies, gas phase; products apart; closed-shell steps only; machine-learned potential)

**Nc1ccc(C(=O)C2CC2)cc1**

| product | barrier (kcal/mol) | reaction energy (kcal/mol) |
|---|---|---|
| N=C1C=CC(C(=O)C2CC2)=CC1 | 80.3 ± 0.8 | 28.0 ± 0.8 |
| O=C(C1=C[C@H]2N[C@H]2C=C1)C1CC1 | 87.9 ± 2.2 | 46.4 ± 0.8 |

---

**C=NC(C)(CC)CC**

| product | barrier (kcal/mol) | reaction energy (kcal/mol) |
|---|---|---|
| C/C=C(\C)CC.C=N | 63.4 ± 0.6 | 19.8 ± 0.6 |
| C#N.CCC(C)CC | 74.3 ± 2.1 | 2.5 ± 0.6 |
| CCC1(CC)CN1C | 83.2 ± 2.1 | 14.3 ± 0.6 |
| CCC1(C)CCCN1 | 93.3 ± 0.6 | -13.2 ± 0.6 |